Loss of hydrogen fluoride, calculated (gas phase, no zero-point energy; products apart; closed-shell steps only; machine-learned potential)

barrier, reaction energy in kcal/mol
- C[C@@H]1S[C@@H]1[C@@H](C)F → C/C=C1\SC1C.F: 69.6 ± 0.5, 20.6 ± 0.5
- C[C@@H](F)CO[C@@H](O)[SiH3] → C=CCOC(O)[SiH3].F: 60.0 ± 0.6, 17.1 ± 0.6
- N#CCCOCCF → F.N#CC1CCOC1: 82.8 ± 0.6, -5.1 ± 0.6
- CC(F)CC[SiH2]NS → C/C=C/C[SiH2]NS.F: 60.6 ± 0.6, 13.8 ± 0.6
- F[C@@H]1CCC[C@@H](S)C1 → F.SC1C=CCCC1: 63.7 ± 0.6, 15.4 ± 0.6
- C[C@@H](/C(F)=C(\Cl)Br)[C@H](N)C[SiH3] → CC(=C=C(Cl)Br)C(N)C[SiH3].F: 79.2 ± 0.8, 21.1 ± 0.8
- C=NC[C@@H](C)[C@H](O)F → C=NC/C(C)=C/O.F: 63.7 ± 0.6, 22.7 ± 0.6
- C=NC[C@@H](C)[C@H](O)F → C=NCC(C)C=O.F: 47.6 ± 0.6, 15.3 ± 0.6
- CCCOCC(F)(F)F → CCCOC=C(F)F.F: 78.9 ± 0.6, 33.3 ± 0.6
- C[Si](C)(C)COCCF → C[Si](C)(C)C1CCO1.F: 87.8 ± 0.6, 13.0 ± 0.6
- CC(=O)NCOCF → CC(=O)N1COC1.F: 81.3 ± 0.6, 27.7 ± 0.6
- CCOC(C)(F)C(F)=S → C=C(OCC)C(F)=S.F: 55.6 ± 0.6, 15.1 ± 0.6
- OCC(F)(Cl)Cl → F.OC=C(Cl)Cl: 72.2 ± 0.4, 11.6 ± 0.4
- C[C@@H](F)[C@@]1(S)C=C[C@@H]1C → C=C[C@@]1(S)C=C[C@@H]1C.F: 59.5 ± 0.6, 17.6 ± 0.6
- O=NC1(F)CCN=N1 → F.O=NC1=NN=CC1: 72.2 ± 0.6, 6.8 ± 2.1